NCC=O with 7 partners: lowest computed barriers found (gas phase, electronic energies; relative to the pair in contact; products in contact; closed-shell steps only; ±0.5 kcal/mol)

barrier and reaction energy in kcal/mol
azide ion → NCC1N=N[N-]O1   23.7   21.4
methoxymethyl cation → C1COC[NH2+]1.C=O   21.3   -19.4
methaniminium → C=N.[NH3+]CC=O   2.4   0.8
cyanide → N#CC([O-])CN   5.3   -0.2
acetaldehyde enolate → C=CO.N/C=C\[O-]   10.0   7.2
bromide → NC([O-])CBr   58.0   39.5
dihydrogen phosphate → NCC(O)OP(=O)([O-])O   5.4   -6.7